Calculated start, saddle point and product (gas phase, no zero-point energy; ±2 kJ/mol)

C[C@@]12N=C[C@@H]1C(=O)S2 → Cc1nccc(=O)s1 (ring opening)

Start (Å)
C 0.8 -1.6 -0.5
C 0.5 -0.1 -0.3
N 0.0 0.6 -1.5
C -1.0 1.1 -0.8
C -0.7 0.4 0.5
C 0.1 1.3 1.5
O -0.2 2.0 2.4
S 1.7 0.8 0.8
H 0.9 -2.1 0.5
H -0.1 -2.0 -1.0
H 1.6 -1.7 -1.1
H -1.8 1.7 -1.2
H -1.5 -0.2 1.0

Saddle point (Å), 120 kJ/mol above the start
C -0.4 1.1 1.4
C -0.3 -0.2 0.8
N -1.4 -0.7 0.0
C -1.0 -0.5 -1.2
C 0.4 -0.2 -1.3
C 1.4 -1.0 -0.5
O 2.6 -1.2 -0.9
S 0.9 -1.4 1.2
H 0.6 1.5 1.5
H -1.0 1.8 0.7
H -0.9 1.0 2.3
H -1.6 -0.7 -2.0
H 0.8 0.3 -2.1

Product (Å), -137 kJ/mol from the start
C -0.8 0.6 2.1
C -0.3 0.2 0.7
N -1.0 0.4 -0.3
C -0.6 0.1 -1.6
C 0.6 -0.5 -1.9
C 1.6 -0.9 -0.9
O 2.7 -1.4 -1.1
S 1.3 -0.5 0.8
H -0.1 1.1 2.7
H -1.6 1.4 2.0
H -1.2 -0.3 2.6
H -1.2 0.3 -2.4
H 0.8 -0.8 -2.9

Bond lengths, start to saddle to product (Å; atoms in order): C2–C5 1.55, 2.14, 2.87